Computed activation energies (electronic energies, gas phase; relative to separate molecules; from a machine-learned potential, ±4 kJ/mol)

CP(C)[C:2]1=[CH:1]C1.c1c[cH:4]cn[cH:3]1>>CP(C)[C@@:2]12C[C@@H:1]1[C@H:4]1C=C[C@@H:3]2N=C1
formed C1–C4, C2–C3
activation energy 86 kJ/mol

CP(C)[C:2]1=[CH:1]C1.c1c[cH:4]cc[n:3]1>>CP(C)[C@@:2]12C[C@@H:1]1[CH:4]1C=C[N:3]2C=C1
formed C1–C4, C2–N3
activation energy 133 kJ/mol

CP(C)C1=[CH:1][CH2:2]1.c1c[cH:4][cH:3]cn1>>CP(C)C1=[CH:2][C@@H:1]1[C@@H:4]1C=CN=C[CH2:3]1
broken C2–H5; formed C1–C4, H5–C3
activation energy 177 kJ/mol

CP(C)[C:1]1=C[CH2:2]1.c1c[cH:4][cH:3]cn1>>CP(C)[C:1]1([CH:4]2C=CN=C[CH2:3]2)C=[CH:2]1
broken C2–H5; formed C1–C4, H5–C3
activation energy 207 kJ/mol

CP(C)[C:1]1=C[CH2:2]1.c1c[cH:4][cH:3]cn1>>CP(C)[C:1]1([CH:3]2C=NC=C[CH2:4]2)C=[CH:2]1
broken C2–H5; formed C1–C3, H5–C4
activation energy 218 kJ/mol